Calculated relative energies of isomers, kJ/mol (electronic energies, gas phase; best shapes found; from a machine-learned potential)

CCC(C)(C)/N=C/CNC < CCC(C)C/N=C/CNC < CCC1(C)CN1CCNC < CCC1(C)[CH-][NH+]1CCNC
0, 9 ± 3, 72 ± 3, 272 ± 3

---

CC1(C)CC(=O)C1=O < C=C(C)CC(O)=C=O < C=C(C)COC#CO
0, 86 ± 1, 264 ± 1

---

N#C/C=C\CC=C=O < C=CC=C=NC=C=O < O=C1[C@H]2C=C=N[C@@H]1C2
0, 137 ± 2, 272 ± 2

---

C[C@]12CO[C@H](C1)[C@H](Cl)N2 < CC1(CO)CC=C(Cl)N1 < C=C(CO)CCC(=N)Cl < C[C@]1(CO)C[C@@H]2[C@H](Cl)N21 < C=C[C-](Cl)/[NH+]=C(/C)CO
0, 12 ± 3, 41 ± 3, 166 ± 3, 207 ± 3

---

C[C@H]1C[C@@](C)(O)CC1=N < C[C@H]1C[C@@](C)(O)C=C1N < CC(=O)/C=C(/N)C(C)C < C=C(N)C(C)CC(C)=O < C[C@H]1C[C@]2(C)C[C@@]1(N)O2
0, 4 ± 3, 6 ± 3, 25 ± 3, 56 ± 3

---

C[C@H]1CC[C@]1(F)C=O < C[C@H]1[C@H](C)C1(F)C=O < CCC1CC(O)=C1F < CCC(C)C(F)=C=O
0, 16 ± 2, 48 ± 2, 51 ± 2